Isomers by computed energy, eV (gas phase, no zero-point energy; best shapes found)

isomer,energy
COC/C=C(/C)[O-],0.00
CO/C(C)=C\C[O-],1.28 ± 0.01
[CH2-]/C(O)=C/COC,1.36 ± 0.01

isomer,energy
COC1(C)COC(=N)C1,0.00
COC1(C)CC=NOC1,1.64 ± 0.03
COC(C)(C)/C=C\N=O,2.67 ± 0.03
COC1(C)C[C]NOC1,3.14 ± 0.03

isomer,energy
CC1C(=N)OC(=O)C(=O)C1=O,0.00
CC1C=NOC(=O)C(=O)C1=O,1.72 ± 0.03
C/C(=C/N=O)C(=O)C(=O)C=O,2.93 ± 0.03
C[C@@H]1C(=O)C(=C=O)O[C@H]1N=O,2.96 ± 0.03

isomer,energy
C=C([O-])CCC,0.00
C=C(O)[CH-]CC,1.33 ± 0.01
[CH2-]CCC(C)=O,1.71 ± 0.01
[CH-]=C(O)CCC,1.79 ± 0.01

isomer,energy
C/C([O-])=C\c1ccccc1,0.00
C=C(O)[CH-]c1ccccc1,1.00 ± 0.02
C/C(O)=[C-]\c1ccccc1,1.60 ± 0.02
C/C(O)=C\c1[c-]cccc1,2.22 ± 0.02
CC1(c2ccccc2)[CH-]O1,2.82 ± 0.02

isomer,energy
C=C([O-])CP(C)C,0.00
C=C(O)[CH-]P(C)C,0.79 ± 0.02
C=C([CH2-])OP(C)C,1.15 ± 0.02
[CH-]=C(O)CP(C)C,1.89 ± 0.02